Calculated start, saddle point and product (gas phase, electronic energies; machine-learned potential, ±0.6 kcal/mol)

CNCC(S)CSC → C=C(S)CSC.CN (loss of methylamine)

21
reactant, positions in Å
C -2.800 -1.175 -0.510
N -1.411 -0.837 -0.223
C -1.194 0.602 -0.244
C 0.289 0.953 -0.232
S 0.516 2.734 -0.511
C 0.989 0.485 1.041
S 2.790 0.584 0.991
C 3.120 -0.907 0.034
H -2.944 -2.246 -0.398
H -3.519 -0.655 0.135
H -3.024 -0.911 -1.543
H -1.171 -1.204 0.686
H -1.628 0.990 -1.166
H -1.697 1.122 0.587
H 0.755 0.480 -1.097
H -0.367 3.128 0.416
H 0.666 1.095 1.884
H 0.732 -0.554 1.256
H 2.738 -1.787 0.548
H 4.201 -0.991 -0.056
H 2.690 -0.846 -0.963

21
transition state, 61.8 kcal/mol above the reactant
C -2.352 -1.287 -1.141
N -1.354 -0.910 -0.133
C -1.337 0.552 0.307
C 0.129 0.862 0.080
S 0.467 2.316 -0.864
C 0.927 0.720 1.358
S 2.727 0.702 1.191
C 2.923 -0.549 -0.085
H -2.213 -2.328 -1.422
H -3.359 -1.141 -0.761
H -2.199 -0.654 -2.013
H -1.360 -1.542 0.661
H -1.980 1.107 -0.370
H -1.723 0.617 1.328
H -0.271 -0.652 -0.501
H 0.385 3.288 0.075
H 0.751 1.552 2.058
H 0.625 -0.197 1.879
H 2.485 -1.497 0.225
H 3.994 -0.683 -0.224
H 2.469 -0.217 -1.014

21
product, +12.0 kcal/mol relative to the reactant
C -1.487 -1.805 -1.124
N -0.536 -2.623 -0.372
C -1.292 1.239 0.717
C -0.100 1.840 0.767
S 0.370 3.206 -0.249
C 0.977 1.386 1.706
S 2.560 1.051 0.899
C 2.008 -0.138 -0.334
H -1.838 -2.252 -2.059
H -2.355 -1.603 -0.497
H -1.028 -0.845 -1.353
H -0.952 -3.515 -0.140
H -2.075 1.568 0.048
H -1.496 0.396 1.362
H 0.269 -2.831 -0.949
H -0.864 3.458 -0.704
H 1.197 2.166 2.435
H 0.636 0.497 2.235
H 1.451 -0.947 0.137
H 2.901 -0.535 -0.808
H 1.389 0.350 -1.085

Changing bonds at start, saddle and product (Å; atoms numbered as listed): N2–C3 1.45, 1.53, 4.08; C4–H15 1.09, 1.67, 4.99; N2–H15 2.68, 1.17, 1.01